Lowest calculated barriers found (electronic energies, gas phase; products apart; ±0.02 eV)

reaction, barrier, reaction energy (eV)
CC(=O)COC(=O)/C=C/CCO>>C=CCC(=O)OCC(C)=O.C=O  2.09  +1.03
CC(=O)COC(=O)/C=C/CCO>>C=C1COC(O)(/C=C/CCO)O1  2.49  +0.92
CC(=O)COC(=O)/C=C/CCO>>CC(=O)COC(O)=C=CCCO  3.23  +1.99
CC(=O)COC(=O)/C=C/CCO>>CC(=O)COC(=O)C1CCCO1  3.49  -0.25
CC(=O)COC(=O)/C=C/CCO>>CC(=O)CO.O=C=C=CCCO  3.65  +2.28
CC(=O)COC(=O)/C=C/CCO>>C/C=C/C(=O)OCC(C)=O.C=O  4.02  +0.81
O=C(/C=C/CCO)OC[SiH3]>>O=C1OC[SiH2]C1CCCO  2.31  -0.80
O=C(/C=C/CCO)OC[SiH3]>>O=C(CC1CCO1)OC[SiH3]  2.88  +0.40
O=C(/C=C/CCO)OC[SiH3]>>C/C=C/C(=O)OC[SiH3].C=O  4.00  +0.75